Computed reactions, easiest found (gas phase, no zero-point energy; products apart; closed-shell steps only; from a machine-learned potential)

CC(=O)OC(=O)CBr

| product | barrier (kcal/mol) | reaction energy (kcal/mol) | kind |
|---|---|---|---|
| CC(=O)O.O=C=CBr | 39.3 ± 0.6 | 29.9 ± 0.6 | loss of acetic acid |
| C=C=O.O=C(O)CBr | 39.4 ± 0.6 | 26.7 ± 0.6 | loss of ketene |
| CC(=O)CBr.O=C=O | 70.4 ± 0.6 | -8.4 ± 0.6 | loss of carbon dioxide |
| CC(=O)O/C(O)=C\Br | 72.9 ± 0.6 | 17.1 ± 0.6 | [1,3] hydrogen shift |

---

O=C(O)Cc1ccc(C(F)(F)F)cc1

| product | barrier (kcal/mol) | reaction energy (kcal/mol) | kind |
|---|---|---|---|
| C=C1C=CC(C(F)(F)F)=CC1.O=C=O | 56.9 ± 1.0 | 24.4 ± 1.0 | loss of carbon dioxide |
| Cc1ccc(C(F)(F)F)cc1.O=C=O | 75.1 ± 1.0 | -6.9 ± 1.0 | loss of carbon dioxide |
| O=C1CC2=CC=C(C(F)(F)F)CC2O1 | 84.7 ± 1.0 | 24.8 ± 1.0 |  |
| O=C1C[C@H]2C=CC(C(F)(F)F)=C[C@@H]2O1 | 89.8 ± 1.0 | 32.3 ± 1.0 |  |

---

COC(=O)C(=O)CN

| product | barrier (kcal/mol) | reaction energy (kcal/mol) | kind |
|---|---|---|---|
| COC1(O)NCC1=O | 58.7 ± 0.6 | 23.9 ± 0.6 |  |
| COC=O.NC=C=O | 72.3 ± 0.6 | 30.2 ± 0.6 |  |
| C=N.COC(O)=C=O | 74.4 ± 0.6 | 73.4 ± 0.6 |  |
| C=N.CO[C]O.[C-]#[O+] | 75.4 ± 0.6 | 68.4 ± 0.6 |  |

---

CC(=O)C(N)=O

| product | barrier (kcal/mol) | reaction energy (kcal/mol) | kind |
|---|---|---|---|
| C=C([O-])C(=[NH2+])O | 49.6 ± 0.4 | 39.3 ± 0.4 | [1,4] hydrogen shift |
| CC1(O)OC1=N | 49.9 ± 0.4 | 43.3 ± 0.4 |  |
| CC(=O)C(=N)O | 50.3 ± 0.4 | 10.9 ± 0.4 | [1,3] hydrogen shift |
| CC1(O)NC1=O | 55.0 ± 0.4 | 43.7 ± 0.4 |  |
| C=C(O)C(N)=O | 72.7 ± 0.4 | 8.2 ± 0.4 | [1,3] hydrogen shift |

---

C=CC(C)=O

| product | barrier (kcal/mol) | reaction energy (kcal/mol) | kind |
|---|---|---|---|
| CC1=CCO1 | 54.6 ± 0.2 | 26.5 ± 0.2 | ring closure (ring of 4) |
| C=CC(=C)O | 67.8 ± 0.2 | 9.8 ± 0.2 | [1,3] hydrogen shift |
| C=C=C(C)O | 71.2 ± 0.2 | 25.6 ± 0.2 | [1,3] hydrogen shift |
| CC1CC1=O | 76.5 ± 0.2 | 25.1 ± 0.2 |  |
| C[C@]12C[C@H]1O2 | 76.9 ± 0.2 | 57.8 ± 0.2 |  |
| CC1(O)C=C1 | 77.0 ± 0.2 | 43.6 ± 0.2 |  |
| O=C1CCC1 | 83.6 ± 0.2 | 4.9 ± 0.2 |  |

---

CP(C)C(=O)Cc1cccs1

| product | barrier (kcal/mol) | reaction energy (kcal/mol) | kind |
|---|---|---|---|
| CP(C)C(C=O)c1cccs1 | 56.7 ± 0.8 | 2.7 ± 0.8 |  |
| CP(C)/C(O)=C\c1cccs1 | 63.2 ± 0.8 | 9.4 ± 0.8 | [1,3] hydrogen shift |
| CP1C[C@H]2C=C[C@H](CC1=O)S2 | 85.6 ± 0.8 | 55.0 ± 0.8 |  |
| CP(C)C(=O)C=C=C/C=C\S | 96.0 ± 0.8 | 45.6 ± 0.8 |  |
| C=C=CC(=S)CC(=O)P(C)C | 107.8 ± 0.8 | 44.4 ± 0.8 |  |